Computed activation energies (gas phase, no zero-point energy; closed-shell steps only)

C=NN1CCOC(C#N)=C1F

| product | barrier (kJ/mol) |
|---|---|
| C#N.N#CC1OCCN=C1F | 145 ± 3 |
| C=C.C=N/N=C(\F)C(=O)C#N | 225 ± 3 |
| C=C.C=N/N=C(/F)C(=O)C#N | 251 ± 3 |

N/C(CCl)=C1\CC1S

| product | barrier (kJ/mol) |
|---|---|
| C=C(C=S)C(N)CCl | 232 ± 3 |
| C=C(N)C1=C(S)C1.Cl | 233 ± 2 |

C=C(CC)N(C)OC

| product | barrier (kJ/mol) |
|---|---|
| C=O.CC/C(C)=N/C | 146 ± 3 |
| CCC(CC)=[N+](C)[O-] | 224 ± 9 |
| C=NC(=C)CC.CO | 251 ± 2 |

N[C@@H]1C[C@@H](F)OC1=O

| product | barrier (kJ/mol) |
|---|---|
| NC(CC=O)C(=O)F | 227 ± 2 |
| F.NC1C=COC1=O | 265 ± 2 |
| N.O=C1C=CC(F)O1 | 272 ± 2 |
| O[C@@]12N[C@@H]1C[C@@H](F)O2 | 301 ± 2 |
| NC(C=O)CC(=O)F | 317 ± 2 |
| NC(=C=O)CC(O)F | 337 ± 2 |

B/C(C#CC)=C(\Cl)C(C)P

| product | barrier (kJ/mol) |
|---|---|
| BC(=C=CC)[C@@]1(Cl)P[C@H]1C | 188 ± 3 |
| BC1=C=C(C)P[C@@H](C)[C@H]1Cl | 222 ± 9 |
| BC(=C=C(C)P)/C(Cl)=C\C | 226 ± 9 |
| BC(=C=C(C)P)C#CC.Cl | 297 ± 3 |
| BC(=C=C(C)C)/C(Cl)=C/P | 300 ± 9 |
| B[C@@]1(C#CC)C[C@@H](P)[C@@H]1Cl | 330 ± 9 |

CN(N)SC1CN1S

| product | barrier (kJ/mol) |
|---|---|
| CN=N.SC1CN1S | 207 ± 9 |
| C=NSC1CN1S.N | 313 ± 2 |